Calculated barriers (gas phase, no zero-point energy; relative to separate molecules; from a machine-learned potential)

Start: [N-]=[N+]=CN.c1cc[nH]c1
1. N[C@@H]1N=N[C@@H]2C=CN[C@H]12; barrier 72 ± 3 kJ/mol
2. N[C@@H]1N=N[C@@H]2NC=C[C@H]12; barrier 77 ± 3 kJ/mol
3. N[C@@H]1N=N[C@H]2NC=C[C@@H]12; barrier 81 ± 3 kJ/mol
4. N/C=N\N1[C@@H]2C=CN[C@@H]21; barrier 112 ± 3 kJ/mol
5. [N-]=[N+]=C(N)C1C=CCN1; barrier 225 ± 3 kJ/mol
Start: COC=[N+]=[N-].[SiH4]
1. CO/C=N\N[SiH3]; barrier 99 ± 2 kJ/mol
Start: [N-]=[N+]=CCl.[SiH4]
1. N=NC([SiH3])Cl; barrier 88 ± 2 kJ/mol
2. [SiH3]N/N=C/Cl; barrier 119 ± 2 kJ/mol
Start: CN(C)C.CP(C)C=[N+]=[N-]
1. CP(C)[CH-][N+](C)(C)C.N#N; barrier 103 ± 3 kJ/mol
2. CC(=[N+]=[N-])P(C)C.CNC; barrier 331 ± 3 kJ/mol
Start: CP(C)C.[N-]=[N+]=Cc1ccco1
1. CP(C)(C)=N/N=C/c1ccco1; barrier 49 ± 4 kJ/mol
Start: CP(C)C.[N-]=[N+]=CC1CO1
1. CP(C)(C)=N/N=C\C1CO1; barrier 48 ± 3 kJ/mol
2. CN(/N=C\C1CO1)P(C)C; barrier 277 ± 3 kJ/mol